[R]C1CN1 with 1,3-butadiene (addition): computed barriers against R (gas phase, electronic energies; relative to separate molecules; closed-shell steps only; lowest routes found; from a machine-learned potential, ±3 kJ/mol)

R = acetyl: C=CC=C.CC(=O)C1CN1 → C/C=C\CC1(C(C)=O)CN1

| R | barrier (kJ/mol) | reaction energy (kJ/mol) |
|---|---|---|
| cyclobutyl | 258 | -101 |
| fluoromethyl | 233 | -105 |
| acetyl | 237 | -104 |
| bromo | 223 | -108 |
| H | 251 | -102 |